Loss of ammonia, calculated barrier and reaction energy (gas phase, no zero-point energy; products apart; closed-shell steps only; machine-learned potential)

barrier, reaction energy in kJ/mol
C[C@](N)(O)[C@@H](N)[SiH3]>>CC(=O)C(N)[SiH3].N  162 ± 2  35 ± 2
NC1(O)C=C(Cl)C1>>N.O=C1C=C(Cl)C1  173 ± 2  21 ± 2
CC/C(N)=C(/C)SN>>C/C=C(\N)C(C)=S.N  223 ± 9  7 ± 2
COC[C@H](C)[C@@H](Br)SN>>COCC(C)C(=S)Br.N  237 ± 3  26 ± 3
CCNC/C=N/N>>CCNCC#N.N  262 ± 2  -84 ± 2
CC(CCl)NN>>CC(=N)CCl.N  286 ± 2  -58 ± 2
NCCC1CN(S)C1=O>>C=CC1CN(S)C1=O.N  294 ± 3  70 ± 3
C[C@]1(C[C@@](C)(N)O)C[C@@H]1S>>C/C(O)=C/[C@@]1(C)C[C@@H]1S.N  294 ± 3  62 ± 3
C[C@H]1C[C@@H](N)[C@]1(C)[Si@H](C)S>>C[C@H]1C=C[C@]1(C)[Si@H](C)S.N  300 ± 3  80 ± 3
CC[Si@H](C)[C@](C)(N)[C@@H](C)Cl>>C=C([C@@H](C)Cl)[Si@@H](C)CC.N  303 ± 3  58 ± 3
CC(CF)C(C)(N)N>>C/C(N)=C(/C)CF.N  308 ± 2  57 ± 2
CO/C=C(/C)C(C)N>>C=C/C(C)=C\OC.N  327 ± 2  50 ± 2